Calculated reaction energies (gas phase, electronic energies; reactants and products apart; from a machine-learned potential, ±3 kJ/mol)

reaction, reaction energy (kJ/mol)
C/C(P)=C1/NO1.CCP(C)C=O>>C=C(P)[C@]1([C@@H](O)P(C)CC)NO1  -100
C/C(P)=C1/NO1.CCP(C)C=O>>CCP(C)COP/C(C)=C1\NO1  -106
C=CN(CC(C)N=C)SC>>C=NC(C)C/N=C/C.C=S  +55
C=CN(CC(C)N=C)SC>>C=NC(C)C/N=C\C.C=S  +71
C=CN(CC(C)N=C)SC>>CSN1CCCN=C(C)C1  -69
C=CN(CC(C)N=C)SC>>C/C=N/SC.C=NC(=C)C  +47
C=CN(CC(C)N=C)SC>>C=CNSC.C=NC(=C)C  +74
CC1=C[C@]1(F)O[C@H](C)O>>CC1=CC1(O)F.CC=O  +58
CC1=C[C@]1(F)O[C@H](C)O>>CC(=O)O.CC1C=C1F  +36
CC1=C[C@]1(F)O[C@H](C)O>>C.CC1=CC1(F)OC=O  +10